Calculated reactions, lowest barriers found (electronic energies, gas phase; reactants and products apart; closed-shell steps only; from a machine-learned potential)

# C=C=C(CC)C(O)Cl
* C=C=C(C=O)CC.Cl, ΔE +27 ± 2 kJ/mol, barrier 111 ± 2 kJ/mol
* C#C/C(=C/O)CC.Cl, ΔE +73 ± 2 kJ/mol, barrier 158 ± 2 kJ/mol
* CC#CCC.O=CCl, ΔE +42 ± 2 kJ/mol, barrier 167 ± 2 kJ/mol
* C=CC(Cl)(C=O)CC, ΔE -70 ± 2 kJ/mol, barrier 218 ± 2 kJ/mol

* * *

# [SiH3]c1ncccc1Cc1ccccc1
* [SiH3][C@]12N=C[C@@H]3C=C1CC1=CC=C[C@@H]3[C@H]12, ΔE +304 ± 5 kJ/mol, barrier 386 ± 5 kJ/mol

* * *

# CC(CO)COCON
* C=C(C)COCON.O, ΔE +57 ± 3 kJ/mol, barrier 308 ± 3 kJ/mol
* C=CCO.COCON, ΔE +133 ± 3 kJ/mol, barrier 384 ± 3 kJ/mol
* C=O.CCCOCON, ΔE +97 ± 3 kJ/mol, barrier 404 ± 3 kJ/mol
* CC(C)(O)COCON, ΔE -15 ± 3 kJ/mol, barrier 421 ± 3 kJ/mol

* * *

# CC(=O)Nc1cccnc1P(C)(C)=O
* CC(=O)OP(C)(C)=C1N=CC=CC1=N, ΔE +196 ± 4 kJ/mol, barrier 262 ± 4 kJ/mol

* * *

# C=CC(=C)OC.CSC1=CCC1
* C=C(OC)[C@H](C)[C@H]1CC=C1SC, ΔE -104 ± 4 kJ/mol, barrier 145 ± 4 kJ/mol
* C=C(OC)[C@H](C)[C@@]1(SC)C=CC1, ΔE -80 ± 4 kJ/mol, barrier 173 ± 4 kJ/mol

* * *

# BO.CC1=CCC1
* C[C@H]1CC[C@@H]1BO, ΔE -142 ± 2 kJ/mol, barrier 50 ± 2 kJ/mol
* CC1(BO)CCC1, ΔE -139 ± 2 kJ/mol, barrier 59 ± 2 kJ/mol
* CC1=C(BO)CC1.[H][H], ΔE -14 ± 2 kJ/mol, barrier 157 ± 2 kJ/mol
* OBCC1=CCC1.[H][H], ΔE +14 ± 2 kJ/mol, barrier 187 ± 2 kJ/mol
* CC1=CCB(O)C1.[H][H], ΔE -131 ± 2 kJ/mol, barrier 233 ± 2 kJ/mol

* * *

# Cl.[SiH3]C1=CCC1
* [SiH3]C1(Cl)CCC1, ΔE -88 ± 2 kJ/mol, barrier 139 ± 2 kJ/mol
* C1=CCC1.[SiH3]Cl, ΔE -86 ± 2 kJ/mol, barrier 141 ± 2 kJ/mol
* [SiH3][C@H]1CC[C@@H]1Cl, ΔE -89 ± 2 kJ/mol, barrier 148 ± 2 kJ/mol
* Cl[SiH2]C1=CCC1.[H][H], ΔE -83 ± 2 kJ/mol, barrier 153 ± 2 kJ/mol
* CC/C=C\[SiH2]Cl, ΔE -263 ± 2 kJ/mol, barrier 205 ± 2 kJ/mol
* CC/C([SiH3])=C\Cl, ΔE -112 ± 2 kJ/mol, barrier 275 ± 2 kJ/mol

* * *

# C#C[C@H]1[C@@H](C)CC[C@@H]1Cl
* C=C=CC(Cl)CCC=C, ΔE +72 ± 3 kJ/mol, barrier 220 ± 3 kJ/mol

* * *

# CC1CC(F)=CS1
* C=CC/C(F)=C\S, ΔE +80 ± 2 kJ/mol, barrier 250 ± 9 kJ/mol
* C[C@H]1C[C@@]1(F)C=S, ΔE +97 ± 2 kJ/mol, barrier 258 ± 9 kJ/mol
* C=CCC(F)C=S, ΔE +84 ± 2 kJ/mol, barrier 292 ± 2 kJ/mol
* CC/C=C(/F)C=S, ΔE +63 ± 2 kJ/mol, barrier 300 ± 2 kJ/mol
* C[C@H]1S[C@@H]2[C@H](F)[C@@H]21, ΔE +119 ± 2 kJ/mol, barrier 337 ± 9 kJ/mol
* FC1=CSCCC1, ΔE -12 ± 2 kJ/mol, barrier 358 ± 2 kJ/mol

* * *

# C=CCC1=CCC1.c1ccoc1
* C=CC[C@]12CC[C@H]1[C@@H]1C=C[C@H]2O1, ΔE -79 ± 2 kJ/mol, barrier 99 ± 2 kJ/mol
* C1=CC(C/C=C\C2=CCC2)CO1, ΔE -40 ± 2 kJ/mol, barrier 180 ± 2 kJ/mol

* * *

# C=C=C(Cl)CCS
* ClC1=CCSCC1, ΔE -137 ± 2 kJ/mol, barrier 242 ± 2 kJ/mol
* SCCC#CCCl, ΔE +2 ± 2 kJ/mol, barrier 254 ± 2 kJ/mol
* CC1=C(Cl)CCS1, ΔE -149 ± 2 kJ/mol, barrier 259 ± 2 kJ/mol
* C=C=C=CCS.Cl, ΔE +103 ± 2 kJ/mol, barrier 280 ± 2 kJ/mol
* C=C=C(C)Cl.C=S, ΔE +113 ± 2 kJ/mol, barrier 333 ± 9 kJ/mol

* * *

# C#CCc1ncccc1CC(C)=O
* CC1(O)C=C=Cc2ncccc2C1, ΔE +13 ± 4 kJ/mol, barrier 186 ± 4 kJ/mol
* CC(=O)CC1=C[C@H]2C=N[C@@]13CC3=C2, ΔE +200 ± 4 kJ/mol, barrier 249 ± 4 kJ/mol
* C#CCC1=NC=C[C@H]2[C@H](C(C)=O)[C@@H]12, ΔE +121 ± 4 kJ/mol, barrier 321 ± 9 kJ/mol
* C#CCc1ncccc1C.C=C=O, ΔE +115 ± 4 kJ/mol, barrier 371 ± 4 kJ/mol